Computed reactions and their energies (gas phase, electronic energies; products apart, ions in contact)

reactant: O=[C:4]=C(F)[O:3][CH2:2][CH3:1]
product: O=[CH:4]C(F)=[O:3].[CH2:1]=[CH2:2]
bonds: broken C1-H5, C2-O3; formed C4-H5
reaction energy: -18.0 ± 0.5 kcal/mol

reactant: C[CH2:1]OC(F)=C=[O:2]
product: C[CH:1]1OC(F)=[C-][OH+:2]1
bonds: broken C1-H3; formed C1-O2, O2-H3
reaction energy: 51.1 ± 0.5 kcal/mol

reactant: CS[C:4]1(c2ccc(C(F)(F)F)cc2)C=[C:3]([O-])[O:2][C:1]1=O
product: CS/[C:4](=C\[C-:3]=O)c1ccc(C(F)(F)F)cc1.O=[C:1]=[O:2]
bonds: broken C1-C4, O2-C3
reaction energy: 27.9 ± 1.4 kcal/mol